Loss of hydrogen chloride: 10 computed examples (electronic energies, gas phase; products apart; closed-shell steps only; from a machine-learned potential)

(barrier, reaction energy; kcal/mol)
C/C(=C(\[SiH3])C(C)C)C(N)Cl | C/C(C=N)=C(\[SiH3])C(C)C.Cl | 20 ± 1 | +13 ± 1
C[C@@H](S)C(=O)[C@@](C)(N)Cl | C=C(N)C(=O)C(C)S.Cl | 33 ± 1 | +18 ± 1
C=C(C)/N=C(/O)N(O)Cl | C=C(C)/N=C(/O)N=O.Cl | 40 ± 2 | 0 ± 2
C=C=N[SiH2]C(C)(O)Cl | C=C=N[SiH2]C(=C)O.Cl | 41 ± 1 | +19 ± 1
C/C=C/C(C)(Cl)Cl | C=C(Cl)/C=C/C.Cl | 48 ± 1 | +14 ± 1
C[C@@H]1[C@H](Cl)C(N)=CC[C@]1(C)F | C[C@@H]1C=C(N)C=C[C@]1(C)F.Cl | 48 ± 1 | +17 ± 1
C#CCC(Cl)CN | C#C/C=C/CN.Cl | 56 ± 1 | +19 ± 1
C[C@@H]1C[C@@H](Cl)C=C(F)C1=S | CC1CC=C=C(F)C1=S.Cl | 63 ± 2 | +61 ± 1
CC/C(Cl)=C\CN | CCC#CCN.Cl | 66 ± 1 | +29 ± 1
C[Si]1(Cl)CCCCS1 | C=[Si]1CCCCS1.Cl | 80 ± 1 | +82 ± 1